Calculated reactions, lowest barriers found (gas phase, electronic energies; products apart, ions in contact; closed-shell steps only)

Reactant: C[SiH2]C(=C=C(C)P)C(=O)O
Product: C[SiH2]C#CC(C)P.O=C=O
Reaction energy: -5.3 ± 0.7 kcal/mol
Barrier: 41.9 ± 0.7 kcal/mol

Reactant: C[SiH2]C(=C=C(C)P)C(=O)O
Product: C[SiH2]/C(=C\C(C)=P)C(=O)O
Reaction energy: -8.6 ± 0.7 kcal/mol
Barrier: 42.6 ± 0.7 kcal/mol

Reactant: C[SiH2]C(=C=C(C)P)C(=O)O
Product: C[SiH2]/C(=C/C(C)=P)C(=O)O
Reaction energy: -7.1 ± 0.7 kcal/mol
Barrier: 43.3 ± 0.7 kcal/mol

Reactant: C[SiH2]C(=C=C(C)P)C(=O)O
Product: C[SiH2]C1(/C=C(\C)P)OC1=O
Reaction energy: +22.4 ± 0.7 kcal/mol
Barrier: 56.5 ± 0.7 kcal/mol

Reactant: C[SiH2]C(=C=C(C)P)C(=O)O
Product: C[SiH2]C#CC(C)=P.O=CO
Reaction energy: +22.7 ± 0.7 kcal/mol
Barrier: 65.7 ± 0.7 kcal/mol

* * *

Reactant: C/C(C#N)=C(/F)C(=O)C(C)P
Product: C/C(C#N)=C(/F)[C@@]1(O)P[C@@H]1C
Reaction energy: +11.4 ± 0.8 kcal/mol
Barrier: 53.9 ± 2.1 kcal/mol

Reactant: C/C(C#N)=C(/F)C(=O)C(C)P
Product: C/C(C#N)=C(/F)C=O.CC=P
Reaction energy: +30.9 ± 0.8 kcal/mol
Barrier: 67.5 ± 0.8 kcal/mol

Reactant: C/C(C#N)=C(/F)C(=O)C(C)P
Product: C/C(P)=C(O)\C(F)=C(/C)C#N
Reaction energy: +8.5 ± 0.8 kcal/mol
Barrier: 67.9 ± 0.8 kcal/mol

Reactant: C/C(C#N)=C(/F)C(=O)C(C)P
Product: C=CP.CC(C#N)C(F)=C=O
Reaction energy: +49.0 ± 0.8 kcal/mol
Barrier: 76.7 ± 0.8 kcal/mol

Reactant: C/C(C#N)=C(/F)C(=O)C(C)P
Product: C=C(C#N)C(F)=C=O.CCP
Reaction energy: +43.6 ± 0.8 kcal/mol
Barrier: 91.7 ± 2.1 kcal/mol

Reactant: C/C(C#N)=C(/F)C(=O)C(C)P
Product: C/C(C#N)=C/F.CC(P)=C=O
Reaction energy: +25.5 ± 0.8 kcal/mol
Barrier: 93.2 ± 0.8 kcal/mol

* * *

Reactant: CCC(O)(Cl)N=C(N)N
Product: CC/C(O)=N/C(N)=[NH2+].[Cl-]
Reaction energy: -6.4 ± 0.6 kcal/mol
Barrier: 2.4 ± 0.6 kcal/mol

Reactant: CCC(O)(Cl)N=C(N)N
Product: CC/C(Cl)=N\C(=N)N.O
Reaction energy: +18.5 ± 0.6 kcal/mol
Barrier: 34.0 ± 0.6 kcal/mol

Reactant: CCC(O)(Cl)N=C(N)N
Product: CCC(=O)NC(N)=[NH2+].[Cl-]
Reaction energy: -25.0 ± 0.7 kcal/mol
Barrier: 52.2 ± 0.6 kcal/mol

* * *

Reactant: C[C@]1(F)[C@H](Cl)CC[C@@]1(C)N
Product: CC1=C(Cl)CCC1(C)N.F
Reaction energy: +12.1 ± 0.7 kcal/mol
Barrier: 53.7 ± 0.7 kcal/mol

Reactant: C[C@]1(F)[C@H](Cl)CC[C@@]1(C)N
Product: CC1(C)[C@H](Cl)CC[C@@]1(N)F
Reaction energy: -6.2 ± 0.7 kcal/mol
Barrier: 66.4 ± 0.7 kcal/mol

Reactant: C[C@]1(F)[C@H](Cl)CC[C@@]1(C)N
Product: CC1=CC[C@@H](Cl)[C@]1(C)F.N
Reaction energy: +13.6 ± 0.7 kcal/mol
Barrier: 73.2 ± 0.7 kcal/mol

Reactant: C[C@]1(F)[C@H](Cl)CC[C@@]1(C)N
Product: C=C1CC[C@@H](Cl)[C@]1(C)F.N
Reaction energy: +17.8 ± 0.7 kcal/mol
Barrier: 74.0 ± 0.7 kcal/mol

Reactant: C[C@]1(F)[C@H](Cl)CC[C@@]1(C)N
Product: C=C(N)CC[C@@H](Cl)[C@H](C)F
Reaction energy: +15.1 ± 0.7 kcal/mol
Barrier: 92.2 ± 0.7 kcal/mol

Reactant: C[C@]1(F)[C@H](Cl)CC[C@@]1(C)N
Product: CC[C@@H](Cl)[C@](C)(F)C(C)=N
Reaction energy: +11.1 ± 0.7 kcal/mol
Barrier: 102.2 ± 0.7 kcal/mol

* * *

Reactant: C[C@@H](N)C1=C[C@](F)(Cl)O[C@@H]1C
Product: Cc1oc(Cl)cc1C(C)N.F
Reaction energy: +5.5 ± 0.8 kcal/mol
Barrier: 51.4 ± 0.8 kcal/mol

Reactant: C[C@@H](N)C1=C[C@](F)(Cl)O[C@@H]1C
Product: C[C@@H](N)C1=C=C(Cl)O[C@@H]1C.F
Reaction energy: +65.6 ± 0.8 kcal/mol
Barrier: 62.9 ± 0.8 kcal/mol

Reactant: C[C@@H](N)C1=C[C@](F)(Cl)O[C@@H]1C
Product: C=C/C(=C\[C@](O)(F)Cl)[C@@H](C)N
Reaction energy: +13.5 ± 0.8 kcal/mol
Barrier: 66.5 ± 0.8 kcal/mol

Reactant: C[C@@H](N)C1=C[C@](F)(Cl)O[C@@H]1C
Product: C=CC1=C[C@](F)(Cl)O[C@@H]1C.N
Reaction energy: +14.2 ± 0.8 kcal/mol
Barrier: 72.8 ± 0.8 kcal/mol

Reactant: C[C@@H](N)C1=C[C@](F)(Cl)O[C@@H]1C
Product: C[C@@H](N)[C@]12C[C@H]1O[C@@](F)(Cl)C2
Reaction energy: +12.8 ± 0.8 kcal/mol
Barrier: 86.9 ± 0.8 kcal/mol

* * *

Reactant: CCOC(N)CNC
Product: CCO.CNCC=N
Reaction energy: +18.5 ± 0.6 kcal/mol
Barrier: 58.2 ± 0.6 kcal/mol

Reactant: CCOC(N)CNC
Product: CCO[C-](N)C[NH2+]C
Reaction energy: +66.8 ± 0.6 kcal/mol
Barrier: 73.1 ± 0.6 kcal/mol

Reactant: CCOC(N)CNC
Product: CCO/C=C/NC.N
Reaction energy: +18.6 ± 0.6 kcal/mol
Barrier: 80.6 ± 0.6 kcal/mol

* * *

Reactant: O/C(=N\CS)C(O)Br
Product: C=NC(=O)C(O)Br.S
Reaction energy: +16.7 ± 0.6 kcal/mol
Barrier: 28.9 ± 0.6 kcal/mol

Reactant: O/C(=N\CS)C(O)Br
Product: Br.O=C/C(O)=N/CS
Reaction energy: +16.8 ± 0.6 kcal/mol
Barrier: 38.1 ± 0.6 kcal/mol

Reactant: O/C(=N\CS)C(O)Br
Product: O=C(NCS)C(O)Br
Reaction energy: -14.0 ± 0.6 kcal/mol
Barrier: 41.9 ± 0.6 kcal/mol

Reactant: O/C(=N\CS)C(O)Br
Product: Br.O/C=C(O)/N=C\S
Reaction energy: +25.7 ± 0.6 kcal/mol
Barrier: 49.4 ± 0.6 kcal/mol

Reactant: O/C(=N\CS)C(O)Br
Product: C=N[C@@](O)(S)[C@@H](O)Br
Reaction energy: +9.8 ± 0.6 kcal/mol
Barrier: 65.8 ± 2.1 kcal/mol

* * *

Reactant: COCC1C=CC=[NH+]1
Product: COC1C2C=CC[NH+]21
Reaction energy: +20.5 ± 0.6 kcal/mol
Barrier: 62.5 ± 0.6 kcal/mol